Calculated reactions, lowest barriers found (electronic energies, gas phase; relative to the pair in contact; products in contact; closed-shell steps only)

reaction, reaction energy, barrier (kJ/mol)
C/N=C\C=O.C[O-] >> C=N/C=C/[O-].CO  -86 ± 2  23 ± 2
C/N=C\C=O.C[O-] >> CO.C[N-]C=C=O  23 ± 2  28 ± 2
C/N=C\C=O.C[O-] >> C[N-]/C(=C\O)OC  -5 ± 2  286 ± 2
C=NCCC#N.C=[NH2+] >> C=N.C=[NH+]CCC#N  16 ± 2  18 ± 2
C=NCCC#N.C=[NH2+] >> C=NCCC#[N+]CN  54 ± 2  64 ± 2
C=NCCC#N.C=[NH2+] >> C=[N+](CN)CCC#N  -15 ± 2  101 ± 2
C=O.CC#[O+].N#N >> CC[N+]#N.O=C=O  -36 ± 2  428 ± 9
C/N=C\F.C[O-] >> C/N=[C-]\F.CO  -12 ± 2  4 ± 2
C/N=C\F.C[O-] >> CO.[CH2-]/N=C\F  31 ± 2  43 ± 2
C/N=C/c1ccc(N)cc1.C=C[O-] >> C/N=C/c1ccc([NH-])cc1.C=CO  8 ± 4  11 ± 4
C=C[O-].C=NCBr >> C=NCCC=O.[Br-]  -206 ± 3  22 ± 2
C=C[O-].C=NCBr >> C=COCN=C.[Br-]  -132 ± 3  45 ± 3
C=C[O-].C=NCBr >> CC=O.[Br-].[CH]N=C  -17 ± 3  74 ± 2
C=NCS(C)(=O)=O.[CH2-]C#N >> C=NCS(=C)(=O)[O-].CC#N  1 ± 3  50 ± 3
C=NCS(C)(=O)=O.[CH2-]C#N >> C=NCCC#N.CS(=O)[O-]  -128 ± 3  103 ± 3
C/N=C\Br.[CH2-]C#N >> C=C=N/C=N\C.[Br-]  -107 ± 2  36 ± 2
C/N=C\Br.[CH2-]C#N >> C#[N+][CH2-].CC#N.[Br-]  -60 ± 2  45 ± 2
C/N=C\Br.[CH2-]C#N >> [Br-].[CH]N(C)CC#N  -79 ± 2  62 ± 2
C/N=C\Br.[CH2-]C#N >> C#N.CCC#N.[Br-]  -303 ± 3  91 ± 2